Calculated reaction energies (gas phase, electronic energies; ±2 kJ/mol)

**CCC1=CN1C**

| product | reaction energy (kJ/mol) |
|---|---|
| [CH2-][N+]1=C(CC)C1 | 17 |
| [CH2-][N+]1=CC1CC | 17 |
| CCC1=NC1C | -175 |

---

**C=C1COCNCO1**

| product | reaction energy (kJ/mol) |
|---|---|
| C=NCOCC(C)=O | 5 |
| O=C1CCNCOC1 | -67 |
| C=NCOCC(=C)O | 39 |
| C=C(C)OCNC=O | -80 |
| C=NCOC(=C)CO | 50 |